Calculated reactions, lowest barriers found (gas phase, no zero-point energy; reactants and products apart; closed-shell steps only; from a machine-learned potential)

reaction, reaction energy, barrier (kcal/mol)
N=C1[C@@H]2[BH2-][NH2+][C@H]1C2>>BNC1CC=C1N,-12.7 ± 0.5,64.1 ± 0.5
N=C1[C@@H]2[BH2-][NH2+][C@H]1C2>>N#CC1[BH2-][NH2+]CC1,-32.3 ± 0.5,65.3 ± 0.6
N=C1[C@@H]2[BH2-][NH2+][C@H]1C2>>BC1=C(N)C(N)C1,9.9 ± 0.5,93.8 ± 0.5
CCC1=C(O)C=COC1C>>C/C=C(CC)\C(O)=C/C=O,2.2 ± 0.5,23.6 ± 0.5
CCC1=C(O)C=COC1C>>CCC1=C(C)OCC=C1O,-0.4 ± 0.5,49.1 ± 0.4
CCC1=C(O)C=COC1C>>C=C/C(CC)=C(/O)CC=O,6.1 ± 0.5,63.9 ± 0.5
CCC1=C(O)C=COC1C>>C.C=C1C(=O)C=COC1C,7.2 ± 0.4,64.5 ± 0.4
CCC1=C(O)C=COC1C>>CC[C@@H]1C(=O)C=CO[C@@H]1C,-13.4 ± 0.4,66.3 ± 0.4
CCC1=C(O)C=COC1C>>CCC1=COC(C)C=C1O,-0.1 ± 0.4,67.8 ± 0.6
CCC1=C(O)C=COC1C>>C=CC(CC)/C(O)=C\C=O,5.5 ± 0.4,70.0 ± 0.5
CCC1=C(O)C=COC1C>>CC1OCC=C(O)C12CC2,11.2 ± 0.4,77.7 ± 0.4
CCC1=C(O)C=COC1C>>CC[C@@H]1C(O)=C[C@H]2O[C@@]12C,8.8 ± 0.4,79.9 ± 0.5
C=C/C=C\Cl.ON1CCC2=CSN21>>ON1CC[C@]23[C@H](CC=C[C@@H]2Cl)SN13,-53.7 ± 0.9,21.4 ± 1.0
NC1=CSN1>>N=C(N)C=S,-25.7 ± 0.4,21.6 ± 2.0
NC1=CSN1>>[NH-]C1=CS[NH2+]1,36.8 ± 0.4,66.9 ± 0.4
NC1=CSN1>>N=C1CSN1,-7.6 ± 0.4,68.8 ± 0.3